Computed reactions, easiest found (gas phase, no zero-point energy; relative to separate molecules; closed-shell steps only)

reaction, reaction energy, barrier (kcal/mol)
C=N[C@H]1C[C@@H]1Cl.CCOCN=S>>CCO/C=N/SN(C)[C@H]1C[C@@H]1Cl,-44 ± 1,15 ± 1
C=N[C@H]1C[C@@H]1Cl.CCOCN=S>>C=NC1CC1(Cl)[NH+]([S-])COCC,-19 ± 1,31 ± 2
C=N[C@H]1C[C@@H]1Cl.CCOCN=S>>C=N[C@@H]1[C@@H](Cl)CSN1COCC,-57 ± 1,45 ± 2
C=C1N[C@@H]2C[C@H]1C2>>C1[C@H]2[C@@H]3C[C@@H](C3)N12,+20 ± 1,75 ± 1
C=C1N[C@@H]2C[C@H]1C2>>C=C1N=CCC1C,-23 ± 1,91 ± 1
C=CCOC(=C)C=C>>C=CCCC(=O)C=C,-18 ± 1,29 ± 1
C=CCOC(=C)C=C>>C=C1OC[C@H]2CC[C@@H]12,-14 ± 1,49 ± 2
C=CCOC(=C)C=C>>C=C/C=[O+]/[C-](C)C=C,+29 ± 2,52 ± 1
C=CCOC(=C)C=C>>C=CC1=CC(C)CO1,-21 ± 1,91 ± 1
C=CCOC(=C)C=C>>C=C1COC(=C)C1C,-18 ± 1,97 ± 1